Computed reactions and their energies (gas phase, no zero-point energy; ±3 kJ/mol)

C=[C:1]=C(N)N/C(=C\C)[SH:2]>>C=[CH:1]/C(N)=[NH+]\C(=C/C)[S-:2]
broken S2–H3; formed C1–H3
ΔE = -43 kJ/mol

C=[C:1]=C(N)N/C(=C\C)[SH:2]>>C=[CH:1]/C(N)=[NH+]/C(=C\C)[S-:2]
broken S2–H3; formed C1–H3
ΔE = -80 kJ/mol

C=[C:1]=C(N)N/C(S)=[CH:2]\C>>C=[C:1]1[C-](N)[NH+]=C(S)[CH:2]1C
formed C1–C2
ΔE = -34 kJ/mol

C=C=C(N)[NH:1]/C(=C\C)[SH:2]>>C=C=C(N)[NH2+:1]/C(=C\C)[S-:2]
broken S2–H3; formed N1–H3
ΔE = 88 kJ/mol

C=[C:1]=C(N)[NH:2]/C(S)=C\C>>C=[CH:1]/C(N)=[N:2]/C(S)=C\C
broken N2–H3; formed C1–H3
ΔE = -120 kJ/mol

C=C=C(N/C(S)=[CH:2]\C)[NH2:1]>>C=C=C(/[NH+]=C(/S)[CH2:2]C)[NH-:1]
broken N1–H3; formed C2–H3
ΔE = 135 kJ/mol